Computed reactions, easiest found (electronic energies, gas phase; products apart; closed-shell steps only)

reactant: C#CC(N)(C#N)CS(C)=O
product: C#CC(N)(C#N)[CH-][S+](C)O
barrier: 2.07 ± 0.03 eV
reaction energy: 1.10 ± 0.03 eV

reactant: C#CC(N)(C#N)CS(C)=O
product: C#CC(=N)C#N.[CH2-][S+](C)O
barrier: 2.36 ± 0.03 eV
reaction energy: 1.93 ± 0.03 eV

reactant: C#CC(N)(C#N)CS(C)=O
product: C[S+]1CC(N)(C#N)/C1=C/[O-]
barrier: 2.41 ± 0.03 eV
reaction energy: -0.38 ± 0.03 eV

reactant: C#CC(N)(C#N)CS(C)=O
product: [CH2-][S+](C)OC=C=C(N)C#N
barrier: 2.55 ± 0.03 eV
reaction energy: 0.95 ± 0.03 eV

reactant: C#CC(N)(C#N)CS(C)=O
product: C=C1O[S+]([CH2-])CC1(N)C#N
barrier: 2.59 ± 0.03 eV
reaction energy: -0.32 ± 0.03 eV

reactant: C#CC(N)(C#N)CS(C)=O
product: C#CC1(N)C[S+]([CH2-])OC1=N
barrier: 3.07 ± 0.03 eV
reaction energy: 0.63 ± 0.03 eV

reactant: C#CC(N)(C#N)CS(C)=O
product: C=C1NC1(C#N)CS(C)=O
barrier: 3.88 ± 0.03 eV
reaction energy: -0.03 ± 0.03 eV

reactant: C[C@@H](F)[C@@]1(N=O)C[C@]1(C)S
product: CC(=S)C/C(=N\O)C(C)F
barrier: 0.45 ± 0.03 eV
reaction energy: -1.18 ± 0.03 eV

reactant: N/C=C(/S)CO
product: C=C(S)C=N.O
barrier: 1.65 ± 0.02 eV
reaction energy: 0.38 ± 0.02 eV

reactant: N/C=C(/S)CO
product: N[C@@H]1S[C@@H]1CO
barrier: 1.85 ± 0.02 eV
reaction energy: -0.17 ± 0.02 eV

reactant: N/C=C(/S)CO
product: NCC(=S)CO
barrier: 2.38 ± 0.02 eV
reaction energy: 0.03 ± 0.02 eV

reactant: N/C=C(/S)CO
product: C=C(S)C(N)O
barrier: 2.70 ± 0.02 eV
reaction energy: -0.08 ± 0.02 eV

reactant: N/C=C(/S)CO
product: NCC(S)C=O
barrier: 2.97 ± 0.02 eV
reaction energy: -0.31 ± 0.02 eV

reactant: N/C=C(/S)CO
product: NCC1(S)CO1
barrier: 3.27 ± 0.02 eV
reaction energy: 0.60 ± 0.02 eV

reactant: N/C=C(/S)CO
product: N/C=C(/S)C=O.[H][H]
barrier: 3.64 ± 0.02 eV
reaction energy: 0.58 ± 0.02 eV

reactant: N/C=C(/S)CO
product: NC=C=CO.S
barrier: 3.98 ± 0.02 eV
reaction energy: 1.44 ± 0.02 eV

reactant: C=C1CCC(C=O)S1
product: S=C1CCC=COC1
barrier: 1.90 ± 0.03 eV
reaction energy: 0.75 ± 0.02 eV

reactant: C=C1CCC(C=O)S1
product: C=C1CC/C(=C\O)S1
barrier: 3.15 ± 0.03 eV
reaction energy: 0.36 ± 0.02 eV

reactant: C=C1CCC(C=O)S1
product: CC(=S)C/C=C/C=O
barrier: 3.29 ± 0.09 eV
reaction energy: 0.58 ± 0.02 eV

reactant: C=C1CCC(C=O)S1
product: CC1=[S+]/C(=C\[O-])CC1
barrier: 3.42 ± 0.09 eV
reaction energy: 1.14 ± 0.02 eV

reactant: C=C1CCC(C=O)S1
product: C1=C2COCC(C1)S2
barrier: 3.60 ± 0.02 eV
reaction energy: 1.90 ± 0.03 eV

reactant: C=C1CCC(C=O)S1
product: O[C@@H]1CC2=CC[C@H]1S2
barrier: 3.74 ± 0.02 eV
reaction energy: 2.31 ± 0.02 eV

reactant: C=C1CCC(C=O)S1
product: C=C1[CH-]CC(C=O)[SH+]1
barrier: 3.80 ± 0.03 eV
reaction energy: 3.15 ± 0.03 eV

reactant: P/C(=C\Br)CCOC1CO1
product: O=CCOCC/C(P)=C/Br
barrier: 2.36 ± 0.03 eV
reaction energy: -0.65 ± 0.03 eV

reactant: P/C(=C\Br)CCOC1CO1
product: [CH2-]/[O+]=C/OCC/C(P)=C/Br
barrier: 2.46 ± 0.09 eV
reaction energy: 2.25 ± 0.09 eV

reactant: P/C(=C\Br)CCOC1CO1
product: CC(=O)OCC/C(P)=C/Br
barrier: 2.64 ± 0.09 eV
reaction energy: -1.97 ± 0.03 eV

reactant: CCCS/C(C)=C\N
product: C=CC.CC(=S)CN
barrier: 2.20 ± 0.02 eV
reaction energy: 1.21 ± 0.02 eV

reactant: CCCS/C(C)=C\N
product: CC(=S)C=N.CCC
barrier: 2.77 ± 0.09 eV
reaction energy: 0.82 ± 0.02 eV

reactant: CCCS/C(C)=C\N
product: CCCSC(C)C=N
barrier: 3.30 ± 0.02 eV
reaction energy: 0.07 ± 0.02 eV

reactant: CCCS/C(C)=C\N
product: C=C=CN.CCCS
barrier: 3.77 ± 0.02 eV
reaction energy: 1.86 ± 0.02 eV

reactant: CCCS/C(C)=C\N
product: C/C=C/N.CCC=S
barrier: 4.22 ± 0.02 eV
reaction energy: 1.13 ± 0.02 eV

reactant: CCC(C)(N)C#N
product: C=C.CC(N)=C=N
barrier: 3.12 ± 0.02 eV
reaction energy: 2.48 ± 0.02 eV

reactant: CCC(C)(N)C#N
product: C=C.C[C-]([NH3+])C#N
barrier: 3.37 ± 0.02 eV
reaction energy: 3.45 ± 0.02 eV

reactant: CCC(C)(N)C#N
product: C/C=C(\C)C#N.N
barrier: 3.44 ± 0.02 eV
reaction energy: 0.61 ± 0.02 eV

reactant: CCC(C)(N)C#N
product: CC1(N)[C]NCC1
barrier: 3.91 ± 0.02 eV
reaction energy: 1.69 ± 0.02 eV

reactant: CCC(C)(N)C#N
product: CC.CC(=N)C#N
barrier: 4.66 ± 0.02 eV
reaction energy: 0.89 ± 0.02 eV

reactant: CCC(C)(N)C#N
product: C[C@@H]1C(=N)[C@@]1(C)N
barrier: 5.01 ± 0.02 eV
reaction energy: 1.76 ± 0.02 eV

reactant: C#CC/C(O[B-](F)(F)F)=[S+]/C
product: C#C/C=C(/O[B-](F)(F)F)[SH+]C
barrier: 2.98 ± 0.03 eV
reaction energy: 1.57 ± 0.03 eV

reactant: C#CC/C(O[B-](F)(F)F)=[S+]/C
product: C#C/C=C(/O)SC.FB(F)F
barrier: 3.02 ± 0.03 eV
reaction energy: 1.19 ± 0.03 eV

reactant: C#CC/C(O[B-](F)(F)F)=[S+]/C
product: CSc1ccco1.FB(F)F
barrier: 3.33 ± 0.03 eV
reaction energy: -0.38 ± 0.03 eV